Loss of isocyanic acid, calculated (electronic energies, gas phase; products apart; ±0.6 kcal/mol)

reaction energy in kcal/mol
- CCC(C)(O)OC#N → C/C=C(/C)O.N=C=O: -2
- CCC(CC)NOC#N → CCC(=N)CC.N=C=O: -52
- CC/C(OC#N)=C(\C)Cl → CC=C=C(C)Cl.N=C=O: 2
- C=C(OC#N)C(C)F → C#CC(C)F.N=C=O: 7
- C=C(OC#N)C(C)F → C=C=C(C)F.N=C=O: 6
- CCC(C)(O)OC#N → C=C(O)CC.N=C=O: 0
- CCC(C)(O)OC#N → CCC(C)=O.N=C=O: -12